Calculated reaction energies (electronic energies, gas phase; reactants and products apart; closed-shell steps only)

{"reactant": "BC.O=C=NC[SiH3]", "reactions_kcal_mol": [{"product": "CBO/C=N/C[SiH3]", "reaction_energy": -39.8, "error": 0.5, "type": "addition"}, {"product": "BC([SiH3])N=C=O.C", "reaction_energy": -5.6, "error": 0.5}]}

{"reactant": "C/C=C1/NO1.N/C(C=S)=C\\F", "reactions_kcal_mol": [{"product": "C[C@H](C1=[NH+]O1)[C@H](F)/C(N)=C/[S-]", "reaction_energy": 9.1, "error": 2.1, "type": "addition"}]}

{"reactant": "C=CCCN=C=O.C=P(C)(C)C", "reactions_kcal_mol": [{"product": "CP1(C)(C)CC(CCN=C=O)C1", "reaction_energy": -8.9, "error": 0.8, "type": "[2+2] cycloaddition"}]}

{"reactant": "CC(C)(C)CN=C=O.[N-]=[N+]=N", "reactions_kcal_mol": [{"product": "CC(C)(C)Cn1nn[nH]c1=O", "reaction_energy": -24.7, "error": 0.8, "type": "[3+2] cycloaddition"}, {"product": "CC(C)(C)C/N=C(/O)N=[N+]=[N-]", "reaction_energy": -2.7, "error": 0.8, "type": "addition"}]}

{"reactant": "CN.CN(C)CN=C=O", "reactions_kcal_mol": [{"product": "CN/C([O-])=N\\C[NH+](C)C", "reaction_energy": 13.4, "error": 0.6, "type": "addition"}, {"product": "CN/C(O)=N\\CN(C)C", "reaction_energy": -5.3, "error": 0.6, "type": "addition"}, {"product": "CN(C)CNC(=O)CN", "reaction_energy": -20.3, "error": 0.6, "type": "addition"}, {"product": "CN(C)CN(C)C(N)=O", "reaction_energy": -27.6, "error": 0.6}]}

{"reactant": "Br.CC(C)CN=C=O", "reactions_kcal_mol": [{"product": "CC(C)CNC(=O)Br", "reaction_energy": -16.6, "error": 0.6, "type": "addition"}, {"product": "CC(C)C/N=C(/O)Br", "reaction_energy": 1.6, "error": 0.6, "type": "addition"}]}

{"reactant": "O=C=NCCO.c1ccoc1", "reactions_kcal_mol": [{"product": "OCC/N=C1/O[C@H]2C=C[C@@H]1O2", "reaction_energy": 20.2, "error": 0.8, "type": "[4+2] cycloaddition"}, {"product": "O=C(/N=C\\CO)C1C=COC1", "reaction_energy": 6.0, "error": 0.8, "type": "addition"}, {"product": "O=C(NCCO)c1ccco1", "reaction_energy": -22.5, "error": 0.8, "type": "addition"}, {"product": "O=C=NCCOC1C=COC1", "reaction_energy": 2.2, "error": 0.8, "type": "addition"}, {"product": "O=C=NCCOC1CC=CO1", "reaction_energy": -6.4, "error": 0.8, "type": "addition"}]}

{"reactant": "CP(C)CN=C=O.P", "reactions_kcal_mol": [{"product": "CP(C)CN(P)C=O", "reaction_energy": -18.5, "error": 0.6, "type": "addition"}, {"product": "CP(C)CNC(=O)P", "reaction_energy": -16.5, "error": 0.6, "type": "addition"}, {"product": "CP(C)C/N=C(/O)P", "reaction_energy": -3.3, "error": 0.6, "type": "addition"}, {"product": "CP(C)C/N=C/OP", "reaction_energy": -6.2, "error": 0.6, "type": "addition"}]}

{"reactant": "CS/C=C/N=[N+]=[N-]", "reactions_kcal_mol": [{"product": "CSC1C=N1.N#N", "reaction_energy": -26.1, "error": 0.5, "type": "loss of nitrogen"}]}

{"reactant": "C=CC=C.O=C=NCS", "reactions_kcal_mol": [{"product": "C=C=CCN(C=O)CS", "reaction_energy": 2.4, "error": 0.6, "type": "addition"}]}

{"reactant": "Br.O=C=NCC1CO1", "reactions_kcal_mol": [{"product": "O=C(Br)NCC1CO1", "reaction_energy": -16.4, "error": 0.6, "type": "addition"}, {"product": "O/C(Br)=N/CC1CO1", "reaction_energy": 2.0, "error": 0.6, "type": "addition"}, {"product": "COC(Br)CN=C=O", "reaction_energy": -26.0, "error": 0.6}]}

{"reactant": "BO.NC(=O)CN=C=O", "reactions_kcal_mol": [{"product": "NC(=O)CN(BO)C=O", "reaction_energy": -51.6, "error": 0.6, "type": "addition"}, {"product": "NC(=O)C/N=C/OBO", "reaction_energy": -42.2, "error": 0.6, "type": "addition"}, {"product": "NC1CN(BO)C(=O)O1", "reaction_energy": -51.4, "error": 0.6}, {"product": "O=C=NCC(=O)NBO.[H][H]", "reaction_energy": -24.1, "error": 0.6}, {"product": "BO/C(O)=N\\CC(N)=O", "reaction_energy": 0.7, "error": 0.6, "type": "addition"}]}